Computed reactions and their energies (electronic energies, gas phase; reactants and products apart; closed-shell steps only; machine-learned potential)

product, reaction energy (kcal/mol)

**CC1=N[C@@H]2C[C@]12Cl**
CC1=C(Cl)CC=N1	-44.8 ± 0.5  (ring opening)
C=C1C=NC1(C)Cl	-17.4 ± 0.5
C=C1NC(C)=C1Cl	-12.3 ± 0.5


**C=CN=C=CCO**
OCC1[C]N=CC1	39.6 ± 2.1  (ring closure (ring of 5))
C=C/N=C/C=C/O	-15.6 ± 0.5  ([1,3] hydrogen shift)
CC1N=C1/C=C\O	-5.3 ± 0.5
OCC1=CN=CC1	-27.2 ± 0.5
C=C=NC=C.C=O	18.9 ± 0.5  (loss of formaldehyde)


**CCC(=O)C1C=C1CC(=O)Cl**
CC/C(O)=C/C=C=CC(=O)Cl	-11.9 ± 0.8
CCC(=O)C1C/C1=C\C(=O)Cl	-14.6 ± 0.8
CCC(=O)/C=C\C=C/C(=O)Cl	-31.3 ± 0.8
C/C=C(\O)C1C=C1CC(=O)Cl	11.8 ± 0.8  ([1,3] hydrogen shift)
CC/C(O)=C1C=C\1CC(=O)Cl	22.9 ± 0.8  ([1,3] hydrogen shift)


**C[C@@H]1CNO[C@@H]1N**
CC(C=N)CNO	8.7 ± 0.5


**C=NCC#COC(F)CC**
C#N.C=C=COC(F)CC	-6.3 ± 0.7  (loss of hydrogen cyanide)
C/C=C/F.C=NCC=C=O	-6.2 ± 0.7
CCC(F)OC1=CC=NC1	-51.8 ± 0.7
C=N/C=C\[C]OC(F)CC	23.9 ± 0.7  ([1,2] hydrogen shift)


**CC1=CC(F)OCO1**
C=O.CC(=O)/C=C/F	27.2 ± 0.6  (retro-[4+2] cycloaddition)
CC1(F)C=COCO1	0.1 ± 0.6  ([1,3] shift of a group)
C=C1C=COCO1.F	19.1 ± 0.6  (loss of hydrogen fluoride)
CC(=O)/C=C\OCF	10.8 ± 0.6
C/C(=C/C=O)OCF	12.7 ± 0.6


**CC#CC(=O)C(F)CCO**
C#CC.O=C1OCCC1F	0.1 ± 0.7
C=C=C=C(O)C(F)CCO	18.0 ± 0.7  ([1,5] hydrogen shift)
CC1=CC(=O)C(F)CCO1	-29.3 ± 0.7
CC1=CC(=O)[C@@H](F)[C@H]1CO	-35.2 ± 0.7
C=O.CC#CC(=O)C(C)F	18.3 ± 0.7  (loss of formaldehyde)


**CC[C@@]1(C)OC[C@@H](OC)S1**
C/C=C(/C)OCC(S)OC	21.3 ± 0.7
C=C(CC)OCC(S)OC	18.8 ± 0.7
CCC(C)(S)O/C=C/OC	23.1 ± 0.7
COC1COC(C)(C)CS1	0.7 ± 0.7
C=C(OC)SC(C)(O)CC	8.1 ± 0.7
CC[C@H](C)S[C@@H](C=O)OC	8.8 ± 0.7
CCC(C)=S.CO/C=C\O	31.4 ± 0.7


**N=C(O)N(O)CF**
NC(=O)N(O)CF	-16.2 ± 0.5  ([1,3] hydrogen shift)
N=C=O.ONCF	4.5 ± 0.5  (loss of isocyanic acid)
N=C(O)/N=C\F.O	-23.9 ± 0.5  (loss of water)
N=C(O)/N=C/F.O	-25.4 ± 0.5  (loss of water)


**C[C@@H]1CS[C@H](O)CO1**
CC(CS)OCC=O	14.8 ± 0.6
C=CCSC(O)CO	15.8 ± 0.6
C=C(C)OCC(O)S	16.4 ± 0.6
COC(C)CSC=O	6.4 ± 0.6
C=C(O)SCC(C)O	6.9 ± 0.6


**ClC1=CCC=C1.OC1CON1**
ClC1=CCC[C@@H]1O[C@H]1CON1	-11.1 ± 0.8  (addition)
O[C@@H]1NO[C@@H]1[C@]1(Cl)C=CCC1	-26.1 ± 0.8  (addition)
O[C@@H]1NO[C@H]1[C@H]1C=C(Cl)CC1	-24.7 ± 0.8  (addition)
O[C@@]1([C@@H]2CCC=C2Cl)CON1	-25.3 ± 0.8  (addition)
O[C@@H]1NO[C@H]1[C@H]1CCC=C1Cl	-24.4 ± 0.8  (addition)
ClC1=CC[C@@H](O[C@H]2CON2)C1	-12.0 ± 0.8  (addition)


**C=C/C(C)=N\N.C[C@@H]1C2=N[C@]21F**
C=C[C@@](C)(NN)N1C2=C(C)[C@@]21F	10.2 ± 0.8  (addition)